Calculated reaction energies (electronic energies, gas phase; products apart; ±3 kJ/mol)

OC[O:3][C:2]1([NH2:1])C=CCO1>>C1=C[C:2](=[NH:1])OC1.OC[OH:3]
broken N1-H4, C2-O3; formed O3-H4
reaction energy 31 kJ/mol

N[C:1]1([O:2][CH2:3]O)C=[CH:4]CO1>>N[C:1]1=C[CH2:4]CO1.O[CH:3]=[O:2]
broken C1-O2, C3-H5; formed C4-H5
reaction energy -18 kJ/mol

N[C:1]1([O:2]CO)C=C[CH2:3]O1>>N[c:1]1cc[cH:3]o1.OC[OH:2]
broken C1-O2, C3-H4; formed O2-H4
reaction energy 24 kJ/mol

OCO[C:2]1([NH2:1])C=CC[O:3]1>>OCO[C:2](/C=C\C[OH:3])=[NH:1]
broken N1-H4, C2-O3; formed O3-H4
reaction energy 33 kJ/mol

NC1([O:1][CH2:2][OH:3])C=CCO1>>NC1([OH:1])C=CCO1.[CH2:2]=[O:3]
broken O1-C2, O3-H4; formed O1-H4
reaction energy 69 kJ/mol

NC1(OC[OH:1])OC[CH:3]=[CH:2]1>>N[C@]12OC[O:1][C@H:2]1[CH2:3]CO2
broken O1-H4; formed O1-C2, C3-H4
reaction energy -45 kJ/mol